[1,3] hydrogen shift, calculated (electronic energies, gas phase; closed-shell steps only; machine-learned potential)

barrier, reaction energy in kcal/mol
CCC[C@@](C)(C[SiH3])[C@@H](N)S | CCC[C@@](C)(C[SiH3])[C@@H]([NH3+])[S-] | 32.6 ± 0.7 | 20.4 ± 0.7
BC1C(=S)N(C)ON1OC | BC1=C(S)N(C)ON1OC | 44.5 ± 0.7 | 3.4 ± 0.7
C=C=C(NP)OCC | C=C/C(=N/P)OCC | 45.8 ± 0.6 | -20.7 ± 0.6
CC1=C=CC=C1N | C=C1C=CC=C1N | 45.9 ± 2.1 | -58.2 ± 2.1
CS(=O)CN=C=O | [CH2-][S+](O)CN=C=O | 52.3 ± 0.5 | 28.4 ± 0.5
NC1=NCN/C1=C/O | N=C1NCN/C1=C/O | 55.5 ± 0.6 | -2.6 ± 0.6
C=C(/C=C/S)/C(C)=C\O | C=C(CC=S)/C(C)=C\O | 58.3 ± 0.6 | 0.5 ± 0.6
COCN=C=O | CO/C=N/C=O | 64.7 ± 0.5 | 3.5 ± 0.4
CC(=O)NC[Si](C)(C)Cl | C=C(O)NC[Si](C)(C)Cl | 69.8 ± 0.7 | 28.0 ± 0.7
C=C1NC=C(NS)C1F | C=C1NC/C(=N/S)C1F | 71.1 ± 0.6 | -1.7 ± 0.6
CCC1=NC[C@@H](F)C[C@]1(O)Cl | C/C=C1\NC[C@@H](F)C[C@]1(O)Cl | 74.1 ± 0.8 | 4.3 ± 0.8
N[C@@]1(CF)C[C@H]1F | [NH3+][C@@]1([CH-]F)C[C@H]1F | 74.8 ± 0.5 | 71.6 ± 0.5
CC/C(N)=C\N | C/C=C(/[NH3+])[CH-]N | 75.0 ± 0.4 | 58.2 ± 0.4
CC1=CC(=O)OC1(C)F | CC1=C=C(O)OC1(C)F | 82.5 ± 0.6 | 63.4 ± 0.6
O=C=NC[SiH3] | O=C/N=C/[SiH3] | 88.1 ± 0.4 | 20.7 ± 0.3